Calculated reaction energies (gas phase, no zero-point energy; relative to separate molecules; products apart, ions in contact; closed-shell steps only)

From O=Cc1ccc[nH]1.P

| product | reaction energy (kcal/mol) | kind |
|---|---|---|
| OC(P)c1ccc[nH]1 | -4.7 ± 0.6 | addition |
| O=CC1(P)C=CCN1 | +12.2 ± 0.6 | addition |
| O=CC1(P)CC=CN1 | +6.7 ± 0.6 | addition |
| O=C[C@H]1C=C[C@H](P)N1 | +12.3 ± 0.6 | addition |

From C#CC(O)PS.CC1=CSNN1

| product | reaction energy (kcal/mol) | kind |
|---|---|---|
| C=C([C@H]1SNN=C1C)[C@@H](O)PS | -51.4 ± 0.8 | addition |
| CC1=NNS[C@H]1/C=C/[C@H](O)PS | -50.5 ± 0.8 | addition |
| C=C1NNS[C@H]1C(=C)[C@H](O)PS | -39.5 ± 0.8 | addition |

From N#CCc1ccc[nH]1.P

| product | reaction energy (kcal/mol) | kind |
|---|---|---|
| N#CCC1(P)C=CCN1 | +4.4 ± 0.6 | addition |
| N#CC[C@H]1C=C[C@H](P)N1 | +3.7 ± 0.6 | addition |
| N#CCC1=CC(P)CN1 | -0.1 ± 0.6 | addition |
| N=C(P)Cc1ccc[nH]1 | -7.6 ± 0.6 | addition |
| N#CCC1=CCC(P)N1 | +0.7 ± 0.6 | addition |

From CC(C)CNC(O)C=C=O

| product | reaction energy (kcal/mol) | kind |
|---|---|---|
| C#CO.CC(C)CNC=O | +29.4 ± 0.7 |  |
| CC(C)CN.O=C=CC=O | +7.3 ± 0.7 |  |
| C=C=O.CC(C)CNC=O | -4.2 ± 0.7 | loss of ketene |
| CC(C)CN1C(=O)CC1O | -21.5 ± 0.7 |  |
| CC(C)CN1C(O)=CC1O | +12.0 ± 0.7 |  |
| CC(C)CNC1CC(=O)O1 | -18.8 ± 0.7 |  |

From O=C(CCl)SCC(F)(F)F

| product | reaction energy (kcal/mol) | kind |
|---|---|---|
| O=C(Cl)CSCC(F)(F)F | -0.5 ± 0.7 |  |
| FC(F)(F)COC(=S)CCl | +14.5 ± 0.7 | [1,3] shift of a group |
| FC(F)(F)CS.O=C=CCl | +39.9 ± 0.7 |  |
| O/C(=C/Cl)SCC(F)(F)F | +19.0 ± 0.7 | [1,3] hydrogen shift |
| F.O=C(CCl)SC=C(F)F | +33.1 ± 0.7 | loss of hydrogen fluoride |
| O=C(CCl)SC(F)(F)CF | +21.1 ± 0.7 |  |

From C/C(=C/O)NN.C/N=C/CCF

| product | reaction energy (kcal/mol) | kind |
|---|---|---|
| CN[C@H](CCF)[C@](C)(C=O)NN | -16.6 ± 0.8 | addition |
| C=N[C@H](CCF)[C@H](O)[C@H](C)NN | -16.8 ± 0.8 | addition |
| C=N[C@H](CCF)[C@@](C)(CO)NN | -12.6 ± 0.8 | addition |

From COC(=O)c1ccc[nH]1.O=CO

| product | reaction energy (kcal/mol) | kind |
|---|---|---|
| COC(O)(OC=O)c1ccc[nH]1 | +10.4 ± 0.8 | addition |
| COC(=O)C1(OC=O)CC=CN1 | +13.1 ± 0.8 | addition |
| COC(=O)[C@]12C=C[C@H](N1)O[C@H]2O | +33.7 ± 0.8 | [4+2] cycloaddition |
| COC(=O)c1cccn1C(O)O | -0.6 ± 0.8 | addition |
| COC(=O)C1(C(=O)O)C=CCN1 | +7.8 ± 0.8 | addition |
| COC(=O)[C@H]1C=C[C@H](C(=O)O)N1 | +6.5 ± 0.8 | addition |
| COC1=C2NC=C[C@H]2O[C@@H](O)O1 | +50.2 ± 0.8 | [4+2] cycloaddition |

From Clc1ccc[nH]1.O=[O+][O-]

| product | reaction energy (kcal/mol) | kind |
|---|---|---|
| OOOC1C=CC(Cl)=N1 | -34.6 ± 0.6 | addition |
| Cl[C@]12NC=C[C@H]1OOO2 | -39.1 ± 0.7 | [3+2] cycloaddition |
| [O-]OOC1C=CC(Cl)=[NH+]1 | +2.8 ± 2.1 | addition |
| ClC1=[N+]=CC=C1.[O-]OO | +2.9 ± 2.1 | hydrogen transfer between molecules |